Calculated reactions, lowest barriers found (electronic energies, gas phase; reactants and products apart; closed-shell steps only; machine-learned potential)

reaction, barrier, reaction energy (kJ/mol)
C=C(C)N(N)C(=C)F >> C#CC.C/C(F)=N/N  251 ± 2  70 ± 2
C=C(C)N(N)C(=C)F >> C/C(F)=N\N.C=C=C  276 ± 3  94 ± 2
C=C(C)N(N)C(=C)F >> CC1=NC(N)(F)CC1  303 ± 9  -246 ± 2
C=C(C)N(N)C(=C)F >> C=C([CH2-])[NH+](N)C(=C)F  337 ± 2  281 ± 2
C=C=C(Br)CN.CNc1n[nH]c(=O)o1 >> C=C(Oc1nnc(NC)o1)C(Br)CN  167 ± 4  -52 ± 4
C#CNC(=O)NC(=C)C >> C#C/N=C(/O)NC(=C)C  189 ± 3  42 ± 3
C#CNC(=O)NC(=C)C >> C#CN/C(O)=N\C(=C)C  204 ± 3  69 ± 3
C#CNC(=O)NC(=C)C >> C#C/N=C(\[O-])[NH2+]C(=C)C  206 ± 3  131 ± 3
C#CNC(=O)NC(=C)C >> C=C=NC(=O)NC(=C)C  317 ± 3  -35 ± 3
C#CNC(=O)NC(=C)C >> C#CNC(=N)O.C=C=C  326 ± 3  210 ± 3
CC(=O)ONC(=O)NS >> CC(=O)ON/C(O)=N\S  190 ± 3  60 ± 3
CC(=O)ONC(=O)NS >> CC(=O)O/N=C(/O)NS  197 ± 3  50 ± 3
CC(=O)ONC(=O)NS >> CC(=O)ON.O=C=NS  209 ± 3  94 ± 3